Calculated reactions, lowest barriers found (gas phase, no zero-point energy; from a machine-learned potential, ±0.03 eV)

CC1=NC(=S)OC1C
1. CC(=O)C(C)N=C=S; barrier 1.98 eV; energy change -0.01 eV
2. C=C/C(C)=N\C(=O)S; barrier 2.73 eV; energy change 0.37 eV
3. Cc1nc(S)oc1C; barrier 3.16 eV; energy change -0.16 eV
4. C=C1NC(=S)OC1C; barrier 3.23 eV; energy change -0.06 eV
5. C/C(O)=C(\C)N=C=S; barrier 3.24 eV; energy change 0.11 eV
6. C=C1N=C(S)OC1C; barrier 3.71 eV; energy change 0.36 eV